C=CC(=O)COC with 6 partners: lowest computed barriers found (gas phase, electronic energies; relative to separate molecules; machine-learned potential)

furan: COCC(=O)[C@@H]1C[C@@H]2C=C[C@H]1O2, barrier 64 ± 2 kJ/mol, ΔE -55 ± 2 kJ/mol
methanethiol: COC/C(O)=C/CSC, barrier 78 ± 3 kJ/mol, ΔE -73 ± 3 kJ/mol
water: COC/C(O)=C/CO, barrier 115 ± 1 kJ/mol, ΔE -17 ± 1 kJ/mol
isoprene: C=CC1(COC)CC(C)=CCO1, barrier 122 ± 2 kJ/mol, ΔE -89 ± 2 kJ/mol
hydrogen cyanide: COCC1=CCN=CO1, barrier 122 ± 3 kJ/mol, ΔE -65 ± 3 kJ/mol
methylamine: CNC(C)C(=O)COC, barrier 216 ± 3 kJ/mol, ΔE -81 ± 3 kJ/mol